Easiest reactions found, calculated (gas phase, electronic energies; reactants and products apart; machine-learned potential)

# C=NC(O)(O)C(C)(Br)CC
  C=N.CCC(C)(Br)C(=O)O   barrier 37.7 ± 0.7 kcal/mol   energy change 1.5 ± 0.7 kcal/mol
  Br.C=NC(=O)C(C)(O)CC   barrier 42.8 ± 0.7 kcal/mol   energy change 9.1 ± 0.7 kcal/mol  (loss of hydrogen bromide)
  C=NC(=O)C(C)(Br)CC.O   barrier 44.0 ± 0.7 kcal/mol   energy change 7.0 ± 0.7 kcal/mol  (loss of water)
  Br.C=NC(O)(O)C(=C)CC   barrier 52.2 ± 0.7 kcal/mol   energy change 23.9 ± 0.7 kcal/mol  (loss of hydrogen bromide)
  C=C(Br)CC.CN=C(O)O   barrier 54.7 ± 0.7 kcal/mol   energy change 13.5 ± 0.7 kcal/mol
  C=NC(=O)O.CCC(C)Br   barrier 78.2 ± 0.7 kcal/mol   energy change 0.2 ± 0.7 kcal/mol
  CCC1(Br)CCNC1(O)O   barrier 101.3 ± 0.7 kcal/mol   energy change -15.5 ± 0.7 kcal/mol
  C#N.CCC(C)(Br)[C]O.O   barrier 103.1 ± 0.9 kcal/mol   energy change 63.7 ± 0.7 kcal/mol

---

# C=C(C)[C@@H](C)[C@@H](C)C(=C)CO
  C/C=C(\C)CC/C(=C\C)CO   barrier 35.9 ± 0.5 kcal/mol   energy change -3.2 ± 0.4 kcal/mol  ([3,3] sigmatropic shift)

---

# C=C=CPC.CSC1CC1=N
  C#C[C@@H](PC)[C@@]1(N)C[C@@H]1SC   barrier 35.2 ± 0.8 kcal/mol   energy change -30.2 ± 0.8 kcal/mol  (addition)
  C=C[C@@H](NC1=C[C@H]1SC)PC   barrier 47.8 ± 0.8 kcal/mol   energy change -15.3 ± 0.8 kcal/mol  (addition)

---

# C/C=C\C=S.C=C=C(Cl)ON1N=CO1
  C=C1[C@@H](C)C=CS[C@@]1(Cl)ON1N=CO1   barrier 20.4 ± 1.0 kcal/mol   energy change -57.2 ± 1.0 kcal/mol  ([4+2] cycloaddition)